Easiest reactions found, calculated (gas phase, no zero-point energy; products apart; closed-shell steps only; from a machine-learned potential)

reaction, barrier, reaction energy (kcal/mol)
CS(=O)(=O)CCOO >> CS1(=O)(O)CCOO1  43.3 ± 0.7  +37.7 ± 0.6
CS(=O)(=O)CCOO >> C=S(=O)(O)CCOO  64.2 ± 0.6  +48.8 ± 0.6
CS(=O)(=O)CCOO >> CS(=O)(O)=CCOO  68.2 ± 0.6  +42.5 ± 0.6
CC(CO)OO >> C=O.CC=O.O  39.1 ± 0.3  -33.9 ± 0.2
CC(CO)OO >> CC=O.OCO  50.1 ± 2.0  -47.8 ± 0.2
CC(CO)OO >> C=O.CCOO  111.1 ± 0.2  +22.5 ± 0.2